Calculated start, saddle point and product (gas phase, electronic energies; ±0.6 kcal/mol)

C=C=C(CF)N(C)C → C=C(F)C(=C)N(C)C ([1,3] shift of a group)

Start (Å)
C 1.914 0.970 -1.844
C 1.114 0.316 -1.041
C 0.287 -0.410 -0.312
C 0.599 -1.861 -0.115
F 1.162 -2.094 1.140
N -0.916 0.074 0.232
C -1.148 -0.277 1.628
C -1.144 1.484 -0.013
H 1.722 1.030 -2.908
H 2.794 1.474 -1.468
H -0.309 -2.459 -0.178
H 1.320 -2.191 -0.858
H -2.167 0.001 1.888
H -1.031 -1.345 1.778
H -0.455 0.240 2.303
H -1.103 1.682 -1.081
H -2.132 1.748 0.358
H -0.398 2.118 0.485

Saddle point (Å), 64.0 kcal/mol above the start
C 1.911 0.868 -1.782
C 1.131 0.194 -0.986
C 0.129 -0.534 -0.406
C 0.717 -1.704 0.067
F 2.300 -0.482 0.634
N -1.066 0.023 0.061
C -1.591 -0.574 1.272
C -1.104 1.474 0.060
H 1.602 1.034 -2.807
H 2.858 1.257 -1.440
H 0.330 -2.233 0.926
H 1.493 -2.179 -0.506
H -2.542 -0.102 1.504
H -1.773 -1.637 1.115
H -0.915 -0.455 2.128
H -0.869 1.846 -0.934
H -2.110 1.795 0.319
H -0.391 1.910 0.769

Product (Å), -14.9 kcal/mol from the start
C 1.653 0.370 -2.133
C 1.359 0.394 -0.842
C 0.372 -0.452 -0.133
C 0.644 -1.764 0.000
F 2.027 1.241 -0.023
N -0.784 0.173 0.311
C -1.634 -0.611 1.175
C -0.746 1.591 0.617
H 1.111 -0.296 -2.783
H 2.427 1.005 -2.536
H -0.008 -2.445 0.523
H 1.545 -2.157 -0.441
H -2.510 -0.021 1.436
H -1.970 -1.509 0.659
H -1.124 -0.913 2.098
H -0.255 2.134 -0.183
H -1.769 1.952 0.692
H -0.224 1.810 1.555

Bond lengths, start to saddle to product (Å; atoms in order): C4–F5 1.40, 2.08, 3.31; C2–F5 3.25, 2.11, 1.35


Cc1ccc(C(Cl)C[O-])cc1 → Cc1ccc(C2CO2)cc1.[Cl-] (loss of chloride)

Start (Å)
O -3.392 0.597 0.221
C -3.083 -0.699 0.387
C -1.820 -0.816 1.268
Cl -1.588 -2.562 1.832
C -0.549 -0.340 0.606
C 0.714 -0.659 1.102
C 1.870 -0.195 0.477
C 1.797 0.600 -0.662
C 3.037 1.130 -1.327
C 0.530 0.916 -1.157
C -0.629 0.463 -0.537
H -2.842 -1.263 -0.552
H -3.860 -1.317 0.894
H -2.008 -0.268 2.189
H 0.795 -1.295 1.974
H 2.839 -0.465 0.880
H 3.927 0.614 -0.966
H 3.166 2.196 -1.127
H 2.988 1.005 -2.409
H 0.449 1.533 -2.045
H -1.623 0.748 -0.871

Saddle point (Å), 4.4 kcal/mol above the start
O -3.118 0.756 0.765
C -3.127 -0.599 0.554
C -1.830 -0.745 1.231
Cl -1.392 -2.921 1.466
C -0.598 -0.268 0.561
C 0.640 -0.416 1.187
C 1.811 -0.002 0.564
C 1.784 0.573 -0.705
C 3.046 1.050 -1.370
C 0.544 0.723 -1.327
C -0.630 0.317 -0.707
H -3.090 -0.928 -0.500
H -3.922 -1.169 1.058
H -1.875 -0.603 2.298
H 0.680 -0.896 2.155
H 2.762 -0.139 1.066
H 3.913 0.504 -1.001
H 3.218 2.111 -1.179
H 2.995 0.916 -2.451
H 0.496 1.175 -2.311
H -1.587 0.488 -1.175

Product (Å), -19.0 kcal/mol from the start
O -3.137 0.331 0.767
C -3.062 -1.037 0.355
C -1.968 -0.439 1.118
Cl -0.720 -2.479 3.631
C -0.700 -0.050 0.451
C 0.500 -0.577 0.925
C 1.696 -0.240 0.298
C 1.725 0.624 -0.795
C 3.025 0.996 -1.457
C 0.517 1.149 -1.256
C -0.685 0.818 -0.641
H -2.937 -1.182 -0.713
H -3.744 -1.710 0.861
H -1.880 -0.727 2.161
H 0.471 -1.245 1.783
H 2.624 -0.654 0.670
H 3.841 0.383 -1.078
H 3.280 2.041 -1.274
H 2.972 0.857 -2.538
H 0.518 1.828 -2.101
H -1.618 1.241 -0.990

Bond lengths, start to saddle to product (Å; atoms in order): C3–Cl4 1.85, 2.23, 3.47; O1–C3 2.36, 2.03, 1.44


C=CC(=N\C)/C(C)=C/[SiH3] → C=NC(=C\C)/C(C)=C/[SiH3] ([1,5] hydrogen shift)

Start (Å)
C -2.214 -1.540 1.291
C -1.425 -1.225 0.262
C -0.720 0.075 0.104
N -1.246 1.238 0.184
C -2.667 1.416 0.406
C 0.746 -0.015 -0.196
C 1.451 -1.261 0.264
C 1.364 0.984 -0.847
Si 3.170 1.019 -1.278
H -2.399 -0.840 2.094
H -2.678 -2.512 1.361
H -1.231 -1.967 -0.504
H -3.274 0.536 0.192
H -2.829 1.702 1.446
H -2.999 2.249 -0.209
H 1.185 -1.500 1.294
H 1.174 -2.123 -0.345
H 2.532 -1.150 0.210
H 0.737 1.825 -1.126
H 3.475 2.267 -2.002
H 4.016 0.952 -0.068
H 3.537 -0.127 -2.139

Saddle point (Å), 32.8 kcal/mol above the start
C -2.660 -1.122 1.021
C -1.312 -1.128 0.603
C -0.610 0.042 0.251
N -1.278 1.155 -0.027
C -2.527 1.336 0.458
C 0.822 -0.034 -0.156
C 1.549 -1.310 0.160
C 1.417 1.016 -0.750
Si 3.180 1.065 -1.324
H -2.926 -0.685 1.974
H -3.240 -2.011 0.794
H -0.911 -2.047 0.195
H -3.058 0.075 0.390
H -2.656 1.376 1.537
H -3.114 2.080 -0.074
H 1.353 -1.627 1.184
H 1.231 -2.122 -0.497
H 2.624 -1.194 0.043
H 0.787 1.882 -0.920
H 3.402 2.303 -2.094
H 4.124 1.045 -0.185
H 3.505 -0.090 -2.187

Product (Å), -4.8 kcal/mol from the start
C -2.857 -1.247 0.833
C -1.388 -1.134 0.575
C -0.745 -0.079 0.041
N -1.441 1.085 -0.371
C -1.974 1.796 0.534
C 0.703 -0.080 -0.242
C 1.483 -1.298 0.163
C 1.288 0.980 -0.836
Si 3.091 1.129 -1.252
H -3.071 -1.240 1.903
H -3.236 -2.193 0.442
H -0.797 -2.011 0.802
H -3.418 -0.438 0.372
H -1.895 1.557 1.596
H -2.531 2.682 0.248
H 1.371 -1.503 1.229
H 1.143 -2.180 -0.380
H 2.544 -1.172 -0.040
H 0.640 1.806 -1.107
H 3.315 2.421 -1.928
H 3.936 1.082 -0.039
H 3.542 0.043 -2.148

Bond lengths, start to saddle to product (Å; atoms in order): C5–H13 1.09, 1.37, 2.66; C1–H13 2.58, 1.41, 1.09